Isomers by computed energy, kJ/mol (electronic energies, gas phase; best shapes found; ±3 kJ/mol)

O=CC#C/C(F)=C/C=S < O=C1C#C[C@]2(F)C[C@@H]2S1 < O=C=C=C=C(F)CC=S < O=CC#CC1(F)CC1=S
0, 56, 59, 109